Easiest reactions found, calculated (gas phase, no zero-point energy; reactants and products apart; from a machine-learned potential, ±0.03 eV)

# C=C(CCOCS)OC
  C=C(CCO)OC.C=S   Ea = 1.76 eV, reaction energy 0.86 eV
  CCC(=O)CCOCS   Ea = 3.37 eV, reaction energy -0.87 eV
  COC1CCOCSC1   Ea = 3.41 eV, reaction energy -0.43 eV
  C#CCCOCS.CO   Ea = 3.67 eV, reaction energy 1.51 eV
  C=C(CC)OC.O=CS   Ea = 3.81 eV, reaction energy -0.07 eV

# BCC1(Cl)[BH2-][SH+]1.CC(C)C(F)=S
  CC(CBCC1(Cl)[BH2-][SH+]1)C(F)=S.[H][H]   Ea = 1.27 eV, reaction energy 0.17 eV
  BCC(C)C(F)=S.CC1(Cl)[BH2-][SH+]1   Ea = 1.54 eV, reaction energy 0.02 eV
  BC(C1(Cl)[BH2-][SH+]1)C(F)(S)C(C)C   Ea = 2.91 eV, reaction energy -0.61 eV